Computed reactions and their energies (electronic energies, gas phase; reactants and products apart; closed-shell steps only)

reaction, reaction energy (kJ/mol)
C[C@H]1[C@H](N)[C@@H]2O[C@H]12 >> C[C@H]1[C@H](N)[C@H]1C=O  -95 ± 2
C[C@H]1[C@H](N)[C@@H]2O[C@H]12 >> C/C=C/O/C=C/N  -41 ± 2
C[C@H]1[C@H](N)[C@@H]2O[C@H]12 >> CC1=C[C@@H](O)[C@H]1N  -60 ± 2
C[C@H]1[C@H](N)[C@@H]2O[C@H]12 >> CC[C@H]1O[C@H]1C=N  -47 ± 2
C=C=CCF.C=COC >> COCCCC#CCF  -87 ± 3
C=C=CCF.C=COC >> C=C1C[C@H](OC)[C@@H]1CF  -130 ± 3
C=C=CCF.C=COC >> C#C[C@H](CF)[C@H](C)OC  -89 ± 3
Br.C=C=CC1CO1 >> Br.C#CCC1CO1  5 ± 2
Br.C=C=CC1CO1 >> C/C(Br)=C/C1CO1  -142 ± 2
Br.C=C=CC1CO1 >> C=C(Br)CC1CO1  -131 ± 2
O=C(Br)OC1(O)CCO1 >> O=C(O)Br.O=C1CCO1  -11 ± 3
O=C(Br)OC1(O)CCO1 >> Br.O=C1CCO1.O=C=O  -67 ± 3
O=C(Br)OC1(O)CCO1 >> O=C(Br)OC(=O)CCO  -56 ± 3
O=C(Br)OC1(O)CCO1 >> C=C.O=C(O)OC(=O)Br  10 ± 3
C=CC/C=C/C#[N+]C(C)(C)C >> C/C=C/C=C/C#[N+]C(C)(C)C  -41 ± 3
C#COC(=C)C(CN)CCBr >> C#CC(CN)CCBr.C=C=O  -9 ± 3
C#COC(=C)C(CN)CCBr >> C=C=C(CN)CCBr.C=C=O  -16 ± 3
C#COC(=C)C(CN)CCBr >> C#CO/C(C)=C\CCBr.C=N  94 ± 3
C#COC(=C)C(CN)CCBr >> C=C1OC(=C)[C@@H](CBr)[C@H]1CN  -193 ± 3
C#COC(=C)C(CN)CCBr >> C#COC(=C)CCCBr.C=N  94 ± 3
CC(C)CC(O)CO >> CC(C)/C=C\CO.O  69 ± 1
CC(C)CC(O)CO >> CC(C)/C=C/CO.O  62 ± 1
CC(C)CC(O)CO >> CC(C)C/C=C/O.O  48 ± 1
CC(C)CC(O)CO >> C=C(O)CC(C)C.O  31 ± 1
CC(C)CC(O)CO >> CC(C)CC(=O)CO.[H][H]  84 ± 1
CC(C)CC(O)CO >> CC(C)C.O=CCO  60 ± 1
CC(C)CC(O)CO >> CC(C)/C=C/O.CO  112 ± 1
CC(C)CC(O)CO >> CC(C)CC=O.CO  74 ± 1
CC(C)CC(O)CO >> CC(C)CC(O)C=O.[H][H]  103 ± 1
CC(C)CC(O)CO >> C=O.CC(C)CCO  99 ± 1
CCOCC#CN=N >> C=C=CN=N.CC=O  -32 ± 2
CCOCC#CN=N >> C#CCOCC.N#N  -257 ± 2
CCOCC#CN=N >> C=C=C(N=N)OCC  -49 ± 2
CCOCC#CN=N >> CCOCC(=N)C#N  -278 ± 2
CCOCC#CN=N >> CCOC=C=C=NN  -52 ± 2
CCC1(CO)COCOC1 >> C=C(CC)CO.C=O.C=O  192 ± 2
CCC1(CO)COCOC1 >> C=O.CCC1COCOC1  78 ± 2
CCC1(CO)COCOC1 >> CC1COCC1(CO)CO  -6 ± 2
C#CCC(C)O >> C=C=C.CC=O  66 ± 1
C#CCC(C)O >> C=C=C.C=CO  105 ± 1
C#CCC(C)O >> C#CCC=C.O  72 ± 1
C#CCC(C)O >> CC1C/C1=C/O  20 ± 1
C#CCC(C)O >> C=C1CC(C)O1  -32 ± 1
C#CCC(C)O >> C#CC.CC=O  60 ± 1
C#CCC(C)O >> C.C#CCC=O  63 ± 1
C=C(C)/C=C/NCO >> CC1=CC(NCO)C1  58 ± 2
C=C(C)/C=C/NCO >> C=C(C)/C=C/N.C=O  75 ± 2
C=C(C)/C=C/NCO >> C=C(C)CC=N.C=O  88 ± 2
C=C(C)/C=C/NCO >> C=C(C)C[CH-]/[NH+]=C/O  165 ± 2
C=C(C)/C=C/NCO >> C=N/C=C/C(=C)C.O  54 ± 2
C=C(C)/C=C/NCO >> C=C(C)C/C=N/CO  12 ± 2
C=C(C)/C=C/NCO >> C=C(C)C1CNCO1  -5 ± 2
CN(C)CC(N)O >> CN(C)CC=O.N  60 ± 2
CN(C)CC(N)O >> CN(C)CC=N.O  68 ± 2
CN(C)CC(N)O >> CN(C)/C=C/N.O  72 ± 2
CN(C)CC(N)O >> C[NH+](C)C[C-](N)O  302 ± 2
CN(C)CC(N)O >> CN(C)/C=C/O.N  90 ± 2
CN(C)CC(N)O >> CN(C)C.NC=O  14 ± 2
CN(C)CC(N)O >> CN(C)CC(N)=O.[H][H]  37 ± 2